[1,3] hydrogen shift, calculated (gas phase, no zero-point energy; closed-shell steps only)

barrier, reaction energy in kcal/mol
C=CC(C)=C=C(N)NC>>C=C/C(C)=C\C(N)=N\C  64 ± 1  -23 ± 1
CCC/C(O)=C/CCO>>CCCC(=O)CCCO  68 ± 1  -8 ± 1
CC[C@](O)(F)[C@H](O)NC>>CC[C@](O)(F)[C@H]([O-])[NH2+]C  36 ± 1  23 ± 1
CCCC(=O)C(C)C>>CCCC(O)=C(C)C  72 ± 1  11 ± 1
CCCC(=O)C(C)C>>CC/C=C(\O)C(C)C  72 ± 1  11 ± 1
O=CNC(=S)S>>O=CN=C(S)S  37 ± 1  13 ± 1
C/N=C(\O)NC(C)(C)N>>C/N=C(\[O-])[NH2+]C(C)(C)N  35 ± 1  12 ± 1
CC#CC(Br)C(=O)NC>>CC#C/C(Br)=C(/O)NC  59 ± 1  16 ± 1
C=C(N)[BH2-][OH+]C(C)N>>[CH-]=C([NH3+])[BH2-][OH+]C(C)N  72 ± 1  66 ± 1
CN1C(=C=NS)C1F>>CN1/C(=C/N=S)C1F  50 ± 1  -3 ± 2
CC1=NCC=C1N>>C=C1NCC=C1N  72 ± 1  8 ± 1
CC(=O)C[N+](=O)[S-]>>C/C([O-])=C/[N+](=O)S  50 ± 1  5 ± 1
COC(=O)C1(O)C[SiH2]1>>COC(=O)C1([OH2+])C[SiH-]1  61 ± 1  48 ± 1
C=CC1CN1>>C=[C-]C1C[NH2+]1  72 ± 1  68 ± 1
COCC(F)(CN)OC(N)=O>>COCC(F)(CN)OC(=N)O  54 ± 1  21 ± 1
CC(C=O)C1=NC1>>C/C(=C/O)C1=NC1  63 ± 1  -3 ± 1
O=C1CCOC1Cl>>OC1=C(Cl)OCC1  84 ± 1  15 ± 1